Calculated reaction path (gas phase, no zero-point energy; from a machine-learned potential, ±2 kcal/mol)

CC1(N=S)CC1=S → CC1=NSC(=S)C1 ([1,3] shift of a group)

12
reactant, positions in Å
C 1.47 0.33 -0.22
C 0.11 -0.20 0.17
N 0.18 -1.24 1.14
S -1.09 -1.66 1.98
C -1.13 0.70 0.06
C -0.92 -0.36 -0.91
S -1.36 -1.23 -2.16
H 1.93 0.83 0.63
H 2.11 -0.49 -0.53
H 1.38 1.04 -1.04
H -1.90 0.52 0.80
H -0.97 1.73 -0.25

12
transition state, 8 kcal/mol above the reactant
C 1.51 0.34 -0.22
C 0.21 -0.14 0.35
N 0.19 -1.18 1.17
S -1.19 -1.82 1.74
C -1.06 0.67 0.10
C -1.20 -0.26 -0.96
S -1.49 -1.24 -2.11
H 2.00 1.02 0.48
H 2.17 -0.50 -0.41
H 1.35 0.88 -1.15
H -1.80 0.53 0.90
H -0.89 1.69 -0.22

12
product, -66 kcal/mol relative to the reactant
C 1.55 0.79 0.59
C 0.44 -0.17 0.28
N 0.48 -1.37 0.73
S -0.91 -2.24 0.26
C -0.74 0.24 -0.54
C -1.67 -0.95 -0.62
S -3.11 -1.04 -1.37
H 1.18 1.61 1.19
H 2.34 0.27 1.12
H 1.95 1.21 -0.34
H -1.26 1.10 -0.11
H -0.44 0.54 -1.55

Bond lengths, start to saddle to product (Å; atoms in order): C2-C6 1.50, 1.93, 2.43; S4-C6 3.17, 3.11, 1.73